Computed reactions, easiest found (gas phase, electronic energies; relative to separate molecules; products apart, ions in contact; closed-shell steps only)

Reactions of NC1C/C1=C/Cl.OC/C(Br)=N/P
→ NC1=C([C@@H](Cl)N(P)[C@@H](Br)CO)C1: barrier 189 ± 4 kJ/mol; energy change -33 ± 4 kJ/mol  (addition)

---

Reactions of C=C1CC1.N=C1CCNS1
→ C=C1CNC2(CCNS2)C1: barrier 167 ± 3 kJ/mol; energy change -181 ± 3 kJ/mol
→ CC1(N2CCC(=N)S2)CC1: barrier 184 ± 3 kJ/mol; energy change -132 ± 3 kJ/mol  (addition)
→ N=C1CCN(CC2CC2)S1: barrier 314 ± 3 kJ/mol; energy change -115 ± 3 kJ/mol  (addition)
→ CC1(C2CNSC2=N)CC1: barrier 320 ± 3 kJ/mol; energy change -156 ± 3 kJ/mol  (addition)
→ C1C/C(=N/CC2CC2)SN1: barrier 337 ± 3 kJ/mol; energy change -118 ± 3 kJ/mol  (addition)

---

Reactions of C#CC1=CC1F.N#CN=C=O
→ O=C1C=C(C2=CC2F)N=C=N1: barrier 96 ± 3 kJ/mol; energy change -80 ± 3 kJ/mol  ([4+2] cycloaddition)
→ C#C[C@@]12N=C=NC(=O)[C@@H]1[C@@H]2F: barrier 104 ± 3 kJ/mol; energy change -22 ± 3 kJ/mol  ([4+2] cycloaddition)
→ O=C1N=C=NC=C1C1=CC1F: barrier 108 ± 3 kJ/mol; energy change -84 ± 3 kJ/mol  ([4+2] cycloaddition)
→ O=C=NC1=NC=C=C2[C@@H]1[C@H]2F: barrier 144 ± 3 kJ/mol; energy change -64 ± 3 kJ/mol  ([4+2] cycloaddition)
→ C#CC1=C(C(=O)N=C=N)C1F: barrier 192 ± 3 kJ/mol; energy change -45 ± 3 kJ/mol  (addition)
→ N#CN1C=C=C2[C@@H](C1=O)[C@@H]2F: barrier 197 ± 3 kJ/mol; energy change -16 ± 3 kJ/mol  ([4+2] cycloaddition)
→ N#C/N=C1\OC=C=C2[C@@H](F)[C@@H]21: barrier 199 ± 3 kJ/mol; energy change 43 ± 3 kJ/mol  ([4+2] cycloaddition)

---

Reactions of CN(C=O)Cc1ccco1
→ C=C1OC=CC1O/C=N/C: barrier 263 ± 3 kJ/mol; energy change 139 ± 3 kJ/mol  ([3,3] sigmatropic shift)
→ C=C1OC=CC1O/C=N\C: barrier 263 ± 3 kJ/mol; energy change 156 ± 3 kJ/mol  ([3,3] sigmatropic shift)
→ C=C1CC=CO1.C=NC=O: barrier 297 ± 3 kJ/mol; energy change 193 ± 3 kJ/mol
→ O=CN1CC2(C=CCO2)C1: barrier 323 ± 3 kJ/mol; energy change 100 ± 3 kJ/mol
→ C=C1CC=CO1.CN=C=O: barrier 330 ± 3 kJ/mol; energy change 109 ± 3 kJ/mol
→ CN(C=O)/C=C/C=C\C=O: barrier 348 ± 3 kJ/mol; energy change 40 ± 3 kJ/mol
→ CN(C=O)/C=C1/C=CCO1: barrier 362 ± 3 kJ/mol; energy change 53 ± 3 kJ/mol  ([1,5] hydrogen shift)
→ C=C1C=CC(N(C)C=O)O1: barrier 363 ± 3 kJ/mol; energy change 35 ± 3 kJ/mol  ([1,5] shift of a group)
→ CN(C=O)C=C=C/C=C\O: barrier 365 ± 3 kJ/mol; energy change 137 ± 3 kJ/mol
→ CN(C=O)CC=C=CC=O: barrier 372 ± 3 kJ/mol; energy change 126 ± 3 kJ/mol

---

Reactions of O=CCN(C=O)Cc1ccccc1
→ O=CN1C=C2C=CC=C[C@@H]2[C@H](O)C1: barrier 249 ± 4 kJ/mol; energy change 51 ± 4 kJ/mol
→ C=C1C=CC=CC1.O=C/C=N\C=O: barrier 315 ± 4 kJ/mol; energy change 263 ± 4 kJ/mol

---

Reactions of C=C(C)C[SiH](S)NC
→ C=C(C)C.CN[SiH]=S: barrier 103 ± 2 kJ/mol; energy change 67 ± 2 kJ/mol
→ C/N=[SiH]/S.C=C(C)C: barrier 222 ± 2 kJ/mol; energy change 221 ± 2 kJ/mol
→ CN[Si@@H]1C[C@@H](C)CS1: barrier 255 ± 2 kJ/mol; energy change -58 ± 2 kJ/mol

---

Reactions of C=C1C(=S)C2CC2=C1C
→ CC1=C2CC2C2=C1CS2: barrier 159 ± 3 kJ/mol; energy change 45 ± 3 kJ/mol  (ring closure (ring of 4))
→ CC1=C(C)C2=C(C2)C1=S: barrier 357 ± 3 kJ/mol; energy change 60 ± 3 kJ/mol  ([1,5] hydrogen shift)

---

Reactions of C=CC(=O)N=C.C[C@@H](N)[C@H](O)F
→ C=C[C@](O)(N=C)N[C@H](C)[C@H](O)F: barrier 136 ± 4 kJ/mol; energy change -11 ± 4 kJ/mol  (addition)
→ C=N/C(O)=C/C.CC(=N)C(O)F: barrier 152 ± 4 kJ/mol; energy change 31 ± 4 kJ/mol
→ C=CC(=O)N[C@H](C)[C@H](O)F.C=N: barrier 197 ± 4 kJ/mol; energy change -38 ± 4 kJ/mol
→ C=NC(=O)[C@H](C)N[C@H](C)[C@H](O)F: barrier 233 ± 4 kJ/mol; energy change -77 ± 4 kJ/mol  (addition)

---

Reactions of CCN(C)[C@@H](Br)[C@@H](Br)CN
→ CCN(C)/C=C(\Br)C[NH3+].[Br-]: barrier 205 ± 3 kJ/mol; energy change 29 ± 3 kJ/mol  (loss of bromide)
→ Br.CCN(C)C(Br)/C=C\N: barrier 252 ± 3 kJ/mol; energy change 57 ± 3 kJ/mol  (loss of hydrogen bromide)
→ CC[NH+](C)/C=C(/Br)CN.[Br-]: barrier 310 ± 3 kJ/mol; energy change 182 ± 3 kJ/mol  (loss of bromide)
→ C=C.CN[C@@H](Br)[C@@H](Br)CN: barrier 329 ± 3 kJ/mol; energy change 87 ± 3 kJ/mol  (loss of ethylene)
→ CC[NH+](C)[C-](Br)C(Br)CN: barrier 363 ± 3 kJ/mol; energy change 276 ± 3 kJ/mol  ([1,2] hydrogen shift)
→ C=N.CCN(C)C(Br)CBr: barrier 457 ± 3 kJ/mol; energy change 92 ± 3 kJ/mol

---

Reactions of CC/C(C=O)=C1/CS1
→ CCC1=COCC1=S: barrier 75 ± 2 kJ/mol; energy change -62 ± 2 kJ/mol  ([1,5] shift of a group)
→ CCC(=C=O)C(C)=S: barrier 145 ± 2 kJ/mol; energy change -49 ± 2 kJ/mol

---

Reactions of CCCN(C)C=O
→ C/N=C/O.C=CC: barrier 273 ± 2 kJ/mol; energy change 134 ± 2 kJ/mol  (loss of propene)
→ C/N=C\O.C=CC: barrier 309 ± 2 kJ/mol; energy change 149 ± 2 kJ/mol  (loss of propene)
→ CCC/N=C/OC: barrier 309 ± 2 kJ/mol; energy change 73 ± 2 kJ/mol  ([1,3] shift of a group)
→ CCCNC.[C-]#[O+]: barrier 353 ± 2 kJ/mol; energy change 76 ± 2 kJ/mol  (loss of carbon monoxide)
→ CN1CCCC1O: barrier 354 ± 2 kJ/mol; energy change 38 ± 2 kJ/mol
→ C=O.CC/C=N\C: barrier 367 ± 2 kJ/mol; energy change 181 ± 2 kJ/mol  (loss of formaldehyde)
→ CNCCCC=O: barrier 369 ± 2 kJ/mol; energy change 72 ± 2 kJ/mol
→ C=CC.CNC=O: barrier 372 ± 2 kJ/mol; energy change 86 ± 2 kJ/mol  (loss of propene)
→ CCC.CN=C=O: barrier 381 ± 2 kJ/mol; energy change 41 ± 2 kJ/mol
→ C=NCCC.C=O: barrier 393 ± 2 kJ/mol; energy change 180 ± 2 kJ/mol  (loss of formaldehyde)
→ C[C@@H]1CN(C)[C@H]1O: barrier 442 ± 2 kJ/mol; energy change 102 ± 2 kJ/mol

---

Reactions of CC(=O)CN(C=O)COc1ccccc1
→ C=O.CC(=O)C/N=C\Oc1ccccc1: barrier 348 ± 4 kJ/mol; energy change 148 ± 4 kJ/mol  (loss of formaldehyde)